Lowest calculated barriers found (electronic energies, gas phase; reactants and products apart)

reaction, reaction energy, barrier (kJ/mol)
CCC(=C=C=N)C(C)CNC>>C/C=C(/C=C=N)CC.C=NC,+30 ± 3,185 ± 3
CCC(=C=C=N)C(C)CNC>>C/C=C/NC.CCC#CC=N,+70 ± 3,210 ± 3
CCC(=C=C=N)C(C)CNC>>C=C.CNCC(C)C#CC=N,+100 ± 3,233 ± 3
CCC(=C=C=N)C(C)CNC>>C=CCNC.CCC#CC=N,+93 ± 3,238 ± 3
CC1=C(CO)CCC(C)O1>>C=C(CO)C(C)=O.C=CC,+115 ± 2,226 ± 2
CC1=C(CO)CCC(C)O1>>C=CCCC(CO)C(C)=O,+28 ± 2,239 ± 2
CC1=C(CO)CCC(C)O1>>C=C1CCC(C)OC1=C.O,+66 ± 2,263 ± 2
CC1=C(CO)CCC(C)O1>>C=CCC/C(CO)=C(/C)O,+81 ± 2,288 ± 2
CC1=C(CO)CCC(C)O1>>C=O.CC1=CCCC(C)O1,+82 ± 2,296 ± 2
CC1=C(CO)CCC(C)O1>>C/C=C/C/C(CO)=C(/C)O,+62 ± 2,329 ± 2
CC1=C(CO)CCC(C)O1>>CCC/C=C(/CO)C(C)=O,+24 ± 2,331 ± 9
CC1=C(CO)CCC(C)O1>>C=C=C(CO)CCC(C)O,+141 ± 2,349 ± 2
CC1=C(CO)CCC(C)O1>>C[C@@H]1O[C@@]2(C)[C@H](CO)C[C@@H]12,+120 ± 2,387 ± 9
CC1=C(CO)CCC(C)O1>>C/C=C(\CO)CCC(C)=O,+26 ± 2,416 ± 2
CN1C(=N)N1C.ClC1=CCSS1>>CN1C(=N[C@@H]2CSS[C@H]2Cl)N1C,-90 ± 4,197 ± 4
C=C(Cl)C(=C)C(C)=C=O>>C=C(Cl)C1=C(C)C(=O)C1,-25 ± 3,104 ± 3
C=C(Cl)C(=C)C(C)=C=O>>CC(=C=O)C1=C(Cl)CC1,+13 ± 3,168 ± 3
C=C(Cl)C(=C)C(C)=C=O>>C#CC(=C)C(C)=C=O.Cl,+121 ± 3,282 ± 3
C=C(Cl)C(=C)C(C)=C=O>>C=C=C(Cl)COC#CC,+238 ± 3,314 ± 3